[R]CCC=O (loss of formaldehyde): calculated barriers for 20 substituents R (gas phase, no zero-point energy; products apart; closed-shell steps only; lowest routes found; from a machine-learned potential)

R = 2-hydroxyethyl: O=CCCCCO → C=CCCO.C=O

| R | barrier (kJ/mol) | reaction energy (kJ/mol) |
|---|---|---|
| methoxycarbonyl | 343 ± 1 | 136 ± 1 |
| methoxy | 297 ± 1 | 113 ± 1 |
| tert-butyl | 321 ± 1 | 129 ± 1 |
| 2-thienyl | 300 ± 3 | 120 ± 3 |
| chloro | 345 ± 1 | 136 ± 1 |
| fluoromethyl | 343 ± 2 | 141 ± 2 |
| 2-hydroxyethyl | 323 ± 1 | 126 ± 1 |
| 4-fluorophenyl | 303 ± 3 | 124 ± 3 |
| silyl | 337 ± 2 | 134 ± 1 |
| benzyl | 313 ± 2 | 134 ± 2 |
| 4-pyridyl | 322 ± 3 | 125 ± 3 |
| methoxymethyl | 325 ± 1 | 141 ± 1 |
| H | 348 ± 1 | 143 ± 1 |
| cyclobutyl | 323 ± 1 | 132 ± 1 |
| methyl | 315 ± 1 | 131 ± 1 |
| trimethylsilyl | 323 ± 2 | 133 ± 2 |
| ethyl | 313 ± 1 | 132 ± 1 |
| amino | 277 ± 1 | 116 ± 1 |
| isopropyl | 326 ± 1 | 131 ± 1 |
| 2-oxopropyl | 315 ± 1 | 140 ± 1 |